Calculated relative energies of isomers, kJ/mol (gas phase, no zero-point energy; best shapes found)

isomer,energy
CN1C[C@@H](N)C[C@@H]1O,0
CN(C)C(O)CC=N,47 ± 2
CN(C)C(O)/C=C\N,58 ± 2

---

isomer,energy
CC(C)/N=C(\F)C(=N)Cl,0
CCC/N=C(\F)C(=N)Cl,13 ± 3
C=CC/N=C(\F)C(N)Cl,43 ± 3
CC1CN1/C(F)=C(\N)Cl,114 ± 3
CC1C[NH2+][C-](Cl)C(F)=N1,153 ± 3
CC1CN=C(F)[C-](Cl)[NH2+]1,153 ± 3

---

isomer,energy
O=C1CCC(O)C=C1O,0
O=C1O[C@H]2CC[C@H]2[C@H]1O,32 ± 2
O=C1O[C@H]2CC[C@H]2[C@@H]1O,36 ± 2
O=CCC/C=C(/O)C=O,75 ± 2
O=C=C(O)CCCC=O,152 ± 2
O=C=C(O)[C@@H]1CC[C@@H]1O,193 ± 2

---

isomer,energy
C/C=C(/F)SC(=O)Cl,0
C/C=C(/F)C(=O)SCl,19 ± 2
C=C/C(F)=C(\O)SCl,86 ± 2
CC(SCl)C(F)=C=O,111 ± 2
C=C/C(F)=C(/[O-])[SH+]Cl,240 ± 9

---

isomer,energy
C=C/C=C(/C)C#CC,0
C=C=C1C(C)C12CC2,161 ± 1
CC#CC(C)C1=CC1,167 ± 1

---

isomer,energy
C#C/C=C\N=C,0
C1=C[C@@H]2N=C[C@H]12,25 ± 2
C=N[C@@H]1C2=C[C@H]21,210 ± 2

---

isomer,energy
CCC(O)/C=C/C(=O)[SiH3],0
C[C@@H]1[C@H](O)[C@H]1/C=C(\O)[SiH3],54 ± 3
C[C@@H]1[C@H](O)[C@H]1/C=C(/O)[SiH3],67 ± 3
CCC(O)C=C=C(O)[SiH3],78 ± 3
CC[C@@H](O)C[C@H]1[SiH2]C1=O,88 ± 3

---

isomer,energy
NC(=O)/C(O)=C/C=C(/O)C=O,0
NC(=O)[C@@]1(O)C=C[C@H](C=O)O1,14 ± 3
NC(=O)C(=O)/C=C\C(O)C=O,25 ± 3
N=C(O)C(=O)/C=C\C(O)C=O,83 ± 3
NC(=O)C1=C[C@@H]2O[C@H](O1)[C@H]2O,108 ± 3

---

isomer,energy
C[C@]1(C=N)CO[C@@]1(C)O,0
C=C(C)CNOC(C)=O,55 ± 3
C[C@@]12CNO[C@]1(C)OC2,97 ± 3
C=C1OCC1(C)CNO,188 ± 3

---

isomer,energy
CC(=N)C(N)C=O,0
C=C(N)C(N)C=O,5 ± 2
CC(N)(C=N)C=O,11 ± 2
C=C(N)/C(N)=C\O,25 ± 2
N=C1C[C@@H](O)[C@H]1N,47 ± 2